Calculated relative energies of isomers, eV (gas phase, electronic energies; best shapes found; ±0.016 eV)

CC#CC1=CCCC1C < CC#C[C@@]12CCC[C@@H]1C2 < C=CCCC=C=C=CC
0.00, 0.40, 1.40